Computed barriers for different R in [R]CN=C=N with formonitrile oxide ([3+2] cycloaddition) (electronic energies, gas phase; relative to separate molecules; lowest routes found; ±3 kJ/mol)

R = propargyl: C#CCCN=C=N.C#[N+][O-] → C#CCCn1cnoc1=N

barrier, kJ/mol
C#[N+][O-].COCCN=C=N → COCCn1cnoc1=N: 78
C#[N+][O-].N=C=NCC1CCC1 → N=c1oncn1CC1CCC1: 81
C#CCN=C=N.C#[N+][O-] → C#CCn1cnoc1=N: 89
C#[N+][O-].CN=C=N → Cn1cnoc1=N: 89
C#[N+][O-].CS(=O)(=O)CN=C=N → CS(=O)(=O)Cn1cnoc1=N: 89
C#CCCN=C=N.C#[N+][O-] → C#CCCn1cnoc1=N: 91
C#[N+][O-].N=C=NCCc1ccccc1 → N=c1oncn1CCc1ccccc1: 94
C#[N+][O-].N=C=NCB(O)O → N=c1oncn1CB(O)O: 106
C#[N+][O-].N=C=NCCN → N=c1oncn1CCN: 107